Computed activation energies (gas phase, no zero-point energy; relative to separate molecules; machine-learned potential)

reaction, barrier (eV)
C=CC(F)(F)F.Oc1ccccc1 -> O[C@@]12C=C[C@@H](C=C1)[C@H](C(F)(F)F)C2 | 1.44 ± 0.04
C=CC(F)(F)F.Oc1ccccc1 -> OC1=C[C@H]2C=C[C@@H]1[C@H](C(F)(F)F)C2 | 1.48 ± 0.04
C=CC(F)(F)F.Oc1ccccc1 -> OC1=C[C@H]2C=C[C@@H]1[C@@H](C(F)(F)F)C2 | 1.49 ± 0.04
C=CC(F)(F)F.Oc1ccccc1 -> C[C@H]([C@@H]1C=CC=CC1=O)C(F)(F)F | 1.58 ± 0.04
BC.C=CB(O)O -> CBCCB(O)O | -0.10 ± 0.02
C=CS.CBC -> CB(C)C(C)S | 0.19 ± 0.02
C=CS.CBC -> CBCC(C)S | 0.98 ± 0.02
C=CS.CBC -> C[B-](C)=CC=[SH+].[H][H] | 0.99 ± 0.02
C=CS.CBC -> C=C(S)B(C)C.[H][H] | 1.11 ± 0.02
C=CS.CBC -> C.C/[BH-]=C\C=[SH+] | 1.35 ± 0.02
C=C(C)C(CN)COC -> C=N.COCC=C(C)C | 2.26 ± 0.03
C=C(C)C(CN)COC -> C.C=C(C)C(C=O)CN | 3.86 ± 0.09
C=C(C)C(CN)COC -> C=C(COC)C(C)CN | 5.04 ± 0.09
COO/C=C/S -> C=O.O=CCS | 0.43 ± 0.02
C=COc1ccccc1.c1cc[nH]c1 -> C1=C[C@H]2N[C@@H]1C[C@@H]2Oc1ccccc1 | 1.40 ± 0.04
C=COc1ccccc1.c1cc[nH]c1 -> C=COc1ccc(C2C=CCN2)cc1 | 2.77 ± 0.04
C1=CCC=C1.C=CC(=C)C -> C=C(C)[C@H]1C[C@H]2C=C[C@@H]1C2 | 0.77 ± 0.02
C1=CCC=C1.C=CC(=C)C -> C=C[C@]1(C)C[C@@H]2C=C[C@H]1C2 | 0.89 ± 0.02
C1=CCC=C1.C=CC(=C)C -> CC1=CC[C@H]2CC=C[C@H]2C1 | 0.99 ± 0.02
C1=CCC=C1.C=CC(=C)C -> C=C(C)CCC1C=CC=C1 | 1.48 ± 0.02
C1=CCC=C1.C=CC(=C)C -> C=CC(=C)CC1C=CCC1 | 1.65 ± 0.02
COC(=O)/C=C/C=[N+]=[N-] -> COC(=O)C1C=CN=N1 | 1.04 ± 0.03
COC(=O)/C=C/C=[N+]=[N-] -> COC(=O)C=C=CN=N | 2.72 ± 0.03